Easiest calculated reactions found for NCC(N)=O, by partner (gas phase, electronic energies; relative to separate molecules; ±0.5 kcal/mol)

- hydrazine → NCC(N)(O)NN (barrier 38 kcal/mol, reaction energy -1 kcal/mol)
- phosphaethene → CPOC(=N)CN (barrier 20 kcal/mol, reaction energy -21 kcal/mol)
- methanol → COC(N)(O)CN (barrier 33 kcal/mol, reaction energy -1 kcal/mol)
- N,N-dimethylvinylamine → CC(OC(=N)CN)N(C)C (barrier 30 kcal/mol, reaction energy -4 kcal/mol)
- methylamine → CNC(N)(O)CN (barrier 40 kcal/mol, reaction energy 0 kcal/mol)
- ammonia → NCC(N)(N)O (barrier 45 kcal/mol, reaction energy 5 kcal/mol)